Calculated reaction energies (gas phase, no zero-point energy; reactants and products apart; closed-shell steps only; ±0.6 kcal/mol)

product, reaction energy (kcal/mol)

CC#CSCC.CC(O)(P)CN
CCS[C][C@@H](C)P[C@](C)(O)CN	5.3  (addition)
CCS[C][C@@H](C)O[C@](C)(P)CN	20.2  (addition)


OC[C@@H]1CNO[C@H]1F
F.OCC1=CONC1	20.1  (loss of hydrogen fluoride)
N=C[C@@H](CO)[C@@H](O)F	-26.5
C=C1CNOC1F.O	16.8  (loss of water)
OC/C(=C\F)CNO	19.7


CC(=O)C(=S)C(O)CN
C[C@@]1(O)NC[C@@H](O)C1=S	-2.0
C[C@@]1(O)NC[C@H](O)C1=S	-1.4
CC(O)=C=S.NCC=O	38.9
C[C@@]1(O)O[C@@H](CN)C1=S	14.4
CC(=O)[C@@H]1SNC[C@H]1O	-3.3
CC(=O)/C(S)=C(\O)CN	-10.7  ([1,3] hydrogen shift)
CC(=O)C(=S)C=O.CN	25.0  (loss of methylamine)


C=C(Br)C1=NC1.C=C1COC1N
N[C@@H]1OC[C@@]12CC(Br)=C1CN1C2	-31.8  ([4+2] cycloaddition)
C=C(Br)[C@@]1(CC2=CO[C@@H]2N)CN1	-31.3  (addition)
C[C@@](Br)(CC1=CO[C@@H]1N)C1=NC1	-26.8  (addition)
CC(Br)(CC1=C(N)OC1)C1=NC1	-31.0  (addition)
C[C@@](Br)(CC1=CO[C@H]1N)C1=NC1	-27.1  (addition)


FCC1COC=CO1
O=CCOC/C=C/F	9.1
C=C1COC=CO1.F	10.4  (loss of hydrogen fluoride)
O=CCO/C=C\CF	7.5
O=CCO/C=C/CF	5.0
O/C=C\OC/C=C\F	13.4
F[C@@H]1OC[C@@H]2C[C@H]1O2	1.6
F[C@@H]1O[C@H]2CO[C@@H]1C2	-16.1


C=C1PC1O.CC(Br)/C=C\F
C[C@@H](Br)C[C@@H](F)CC1=P[C@@H]1O	-35.8  (addition)
C[C@@H](Br)[C@@H](CF)CC1=P[C@@H]1O	-30.6  (addition)
C/C(Br)=C\[C@@H](F)[C@@]1(C)P[C@@H]1O	-36.8  (addition)